Lowest calculated barriers found (gas phase, electronic energies; relative to the pair in contact; products in contact; machine-learned potential, ±0.6 kcal/mol)

# C/C=C/C=O.C=[N+]([O-])[O-]
* C=C/C=C/[O-].C=[N+]([O-])O, activation energy 18 kcal/mol, ΔE 16 kcal/mol  (hydrogen transfer between molecules)
* C=C/C=C/[O-].C[N+](=O)[O-], activation energy 21 kcal/mol, ΔE -1 kcal/mol  (hydrogen transfer between molecules)
* CC=C=C[O-].C[N+](=O)[O-], activation energy 33 kcal/mol, ΔE 23 kcal/mol  (hydrogen transfer between molecules)